Calculated reaction path (electronic energies, gas phase; ±9 kJ/mol)

CC(=C=O)CN.O=[N+]=O → C=C(C#[O+])CN.O=[NH+][O-] (hydrogen transfer between molecules)

Start (Å)
C -0.3 0.2 0.1
C -0.3 -0.1 -1.4
C -0.4 -0.8 1.0
O -0.4 -1.7 1.8
C -0.4 1.6 0.6
N -1.8 1.8 0.7
H -0.6 -1.1 -1.6
H -0.9 0.6 -1.9
H 0.8 0.0 -1.8
H 0.0 1.7 1.6
H 0.1 2.3 -0.1
H -2.3 1.4 1.5
H -2.4 1.8 -0.2
O 3.4 -3.1 0.8
N 2.9 -2.5 -0.1
O 2.1 -1.7 -0.2

Saddle point (Å), 34 kJ/mol above the start
C -0.4 -0.1 0.0
C 0.1 -0.6 -1.2
C -0.9 -1.1 0.9
O -1.2 -1.8 1.7
C -0.5 1.3 0.5
N -1.8 1.9 0.6
H -0.3 -1.5 -1.6
H 0.2 0.2 -2.0
H 1.3 -0.9 -1.0
H 0.0 1.4 1.5
H 0.1 1.9 -0.2
H -2.3 1.6 1.4
H -2.3 1.8 -0.3
O 3.4 -1.6 -0.5
N 2.3 -1.3 -0.1
O 1.8 -1.2 1.0

Product (Å), -126 kJ/mol from the start
C -0.9 -0.1 -0.6
C -1.7 -0.3 -1.7
C -0.6 -1.3 0.1
O -0.4 -2.2 0.6
C -0.4 1.2 0.0
N -0.7 1.3 1.4
H -2.0 -1.2 -2.1
H -2.0 0.6 -2.3
H 3.6 -1.0 0.6
H 0.6 1.3 -0.2
H -0.9 2.0 -0.5
H -0.1 0.8 2.0
H -1.6 1.3 1.7
O 2.0 -0.4 1.5
N 2.6 -0.8 0.5
O 2.1 -1.0 -0.5

Changing bonds at start, saddle and product (Å; atoms numbered as listed): C2–H9 1.09, 1.25, 5.83; H9–N15 3.74, 1.46, 1.03